Computed reactions, easiest found (gas phase, no zero-point energy; relative to separate molecules; products apart, ions in contact; from a machine-learned potential)

NC/N=C(\S)Cl.O=C1CC=C1Cl
→ N/C=N\[C@@](S)(Cl)[C@@]1(Cl)CCC1=O: barrier 157 ± 4 kJ/mol; reaction energy -133 ± 4 kJ/mol  (addition)
→ NCN(C(=S)Cl)[C@@H]1CC(=O)[C@H]1Cl: barrier 158 ± 4 kJ/mol; reaction energy -117 ± 4 kJ/mol  (addition)
→ NC/N=C(/Cl)SC1(O)CC=C1Cl: barrier 159 ± 4 kJ/mol; reaction energy -34 ± 4 kJ/mol  (addition)
→ NCN([C@@H](S)Cl)[C@@]1(Cl)C=CC1=O: barrier 192 ± 4 kJ/mol; reaction energy -39 ± 4 kJ/mol  (addition)

NC(Cl)(N=S)OCO
→ N/C(Cl)=N/S.O=CO: barrier 94 ± 9 kJ/mol; reaction energy -134 ± 9 kJ/mol  (loss of formic acid)
→ C=O.N/C(Cl)=N/SO: barrier 134 ± 9 kJ/mol; reaction energy -5 ± 9 kJ/mol  (loss of formaldehyde)
→ NC(Cl)=[N+]=S.[O-]CO: barrier 169 ± 9 kJ/mol; reaction energy 167 ± 9 kJ/mol  (dissociation)
→ NC1(Cl)NSOCO1: barrier 175 ± 9 kJ/mol; reaction energy -66 ± 9 kJ/mol

CC(=O)CC1=NC1
→ C=C(C)OCC#N: barrier 177 ± 2 kJ/mol; reaction energy -71 ± 2 kJ/mol
→ C=C1CN1.C=C=O: barrier 243 ± 2 kJ/mol; reaction energy 141 ± 2 kJ/mol  (loss of ketene)
→ C/C(O)=C/C1=NC1: barrier 259 ± 2 kJ/mol; reaction energy -6 ± 2 kJ/mol  ([1,3] hydrogen shift)
→ [C-]#[N+]CCC(C)=O: barrier 293 ± 2 kJ/mol; reaction energy -79 ± 2 kJ/mol
→ C=C(O)CC1=NC1: barrier 295 ± 2 kJ/mol; reaction energy 46 ± 2 kJ/mol  ([1,3] hydrogen shift)
→ CC(=O)C1CC1=N: barrier 313 ± 9 kJ/mol; reaction energy -17 ± 2 kJ/mol
→ C=C1C=N1.CC=O: barrier 320 ± 2 kJ/mol; reaction energy 170 ± 2 kJ/mol  (loss of acetaldehyde)